Ring closure (ring of 5): 4 computed examples (gas phase, electronic energies; machine-learned potential)

(barrier, reaction energy; kJ/mol)
- C=CNC(=C=C(C)Cl)OCC → CCOC1=[NH+][CH-]C/C1=C(\C)Cl: 133 ± 3, +31 ± 3
- N=C=C(CCCl)N=S → ClCCc1[c-][nH+]sn1: 27 ± 9, -56 ± 9
- CON(C(=S)Cl)C(F)=C=S → CO[n+]1c(Cl)sc([S-])c1F: 10 ± 3, -57 ± 3
- C#CC/C([O-])=C/C(C)=O → CC(=O)C1C=[C-]CC1=O: 145 ± 2, +77 ± 2